[3,3] sigmatropic shift, calculated barrier and reaction energy (gas phase, no zero-point energy; closed-shell steps only; ±0.7 kcal/mol)

barrier, reaction energy in kcal/mol
CCNC(=S)OC(=O)N=O → CCNC(=O)SON=C=O: 19.9, -5.3
C=CCO/C(C)=C\Cl → C=CCC(Cl)C(C)=O: 27.6, -23.8
C=C(C)NOC(=O)OC → COC(=O)OCC(C)=N: 28.7, -38.3
C=CNC(C)(C)C=S → CC(C)=CSCC=N: 31.3, -6.6
C#C[C@H](C)[C@@H](O)C(=C)SC → CC=C=CC/C(=C/O)SC: 32.2, -6.6
N#COC(Cl)=C=NC=C=O → O=C=CN(C#CCl)N=C=O: 35.9, 18.8
C=C(C)C(=C)C(=O)C=S → C=C=C(C)CSC=C=O: 37.4, 12.6
C=C1CP1C(C)=O → C=C1COC(C)=P1: 37.8, -14.8
CCC(=O)SC(C)=C=C(O)P → CC#CC(O)(P)OC(=S)CC: 42.6, 15.1
C=CC(=O)C(=S)C=C → O=C=CCCC=C=S: 58.9, 7.7